Dissociation, calculated (gas phase, electronic energies; products in contact; closed-shell steps only)

(reaction energy; eV)
CC(=S)N(CBr)C(C)N → C/C([S-])=N\CBr.CC=[NH2+]: 1.29 ± 0.03
CN/C=C(\Cl)NC → CNC=C=[NH+]C.[Cl-]: 1.06 ± 0.02
CCCC(C)(ON)SCN → CCC/C(C)=[S+]\CN.N[O-]: 2.48 ± 0.09
C[C@@](N)(Br)[C@](C)(C=C=N)NN → CC(=[NH2+])C(C)(C=C=N)NN.[Br-]: 0.46 ± 0.03
COc1ccc(C([O-])F)cc1 → COc1ccc(C=O)cc1.[F-]: -0.10 ± 0.03
C=C(C)CCC(S)OC → C=C(C)CC/C=[O+]/C.[SH-]: 2.92 ± 0.09
C=CC([O-])O → C=CC=O.[OH-]: 0.48 ± 0.01
N/C(O)=C(/F)OP(=[NH2+])=C[O-] → N/C(O)=C(\[O-])F.[NH2+]=PC=O: 1.28 ± 0.09
CCO[C@@H](C)[C@H](Br)NN → CCOC(C)/C=[NH+]/N.[Br-]: 0.37 ± 0.03
CC[C@@H](C)[C@](N)(Cl)OC → CCC(C)C(=[NH2+])OC.[Cl-]: 0.22 ± 0.03